Computed reactions, easiest found (electronic energies, gas phase; reactants and products apart; closed-shell steps only; machine-learned potential)

C[C@@H]1C[C@@H]([C@@](C)(N)CNO)O1
→ C=CC(C)(N)CNO.CC=O: energy change 12.0 ± 0.8 kcal/mol, activation energy 62.2 ± 0.8 kcal/mol
→ C[C@@H]1C[C@@H]([C@@](C)(N)NCO)O1: energy change -31.8 ± 0.8 kcal/mol, activation energy 76.5 ± 2.1 kcal/mol
→ C[C@@H]1[CH-][C@@H]([C@@](C)(N)CNO)[OH+]1: energy change 90.6 ± 0.8 kcal/mol, activation energy 96.1 ± 0.8 kcal/mol
→ CC(=N)[C@@H]1C[C@@H](C)O1.CNO: energy change 18.5 ± 0.8 kcal/mol, activation energy 103.8 ± 0.8 kcal/mol

* * *

COC(=O)C1CS1
→ COC(=O)/C=C\S: energy change -2.9 ± 0.5 kcal/mol, activation energy 55.4 ± 2.1 kcal/mol
→ C=C(S)C(=O)OC: energy change 0.6 ± 0.5 kcal/mol, activation energy 61.2 ± 2.1 kcal/mol
→ C=CSC(=O)OC: energy change 1.9 ± 0.5 kcal/mol, activation energy 64.5 ± 2.1 kcal/mol
→ CO/C(O)=C1\CS1: energy change 36.4 ± 0.5 kcal/mol, activation energy 74.6 ± 0.5 kcal/mol

* * *

C=C=CC1SS1.CC(=N)C1=NC1
→ C=C1[C@@H](C=S)SN2C[C@]12C(C)=N: energy change -44.2 ± 0.8 kcal/mol, activation energy 25.1 ± 0.8 kcal/mol
→ CC(=N)C1(C/C=C\C2SS2)C=N1: energy change -36.2 ± 0.9 kcal/mol, activation energy 32.3 ± 0.9 kcal/mol
→ C=C(NC/C=C\C1SS1)C1=NC1: energy change -27.9 ± 0.9 kcal/mol, activation energy 37.3 ± 0.9 kcal/mol
→ CC(=N)C1=CN1C/C=C\C1SS1: energy change 0.9 ± 0.9 kcal/mol, activation energy 41.2 ± 0.9 kcal/mol